Computed reactions and their energies (gas phase, electronic energies; products apart; closed-shell steps only; machine-learned potential)

Reactant: CC(C)(C)[C@H](C=O)/C=C/[C@@H]1CO1
Product: CC(C)(C)C(C=O)/C=C/CC=O
Reaction energy: -91 ± 2 kJ/mol

Reactant: CC(C)(C)[C@H](C=O)/C=C/[C@@H]1CO1
Product: C=[O+][CH-]/C=C/C(C=O)C(C)(C)C
Reaction energy: 155 ± 9 kJ/mol

Reactant: CC(C)(C)[C@H](C=O)/C=C/[C@@H]1CO1
Product: CC(=O)/C=C/C(C=O)C(C)(C)C
Reaction energy: -128 ± 2 kJ/mol


Reactant: N#C/C=C\CC=O
Product: N=C=C/C=C/C=O
Reaction energy: 92 ± 2 kJ/mol

Reactant: N#C/C=C\CC=O
Product: N=C=C/C=C\C=O
Reaction energy: 84 ± 2 kJ/mol

Reactant: N#C/C=C\CC=O
Product: C=CC=C=NC=O
Reaction energy: 106 ± 2 kJ/mol

Reactant: N#C/C=C\CC=O
Product: N#C/C=C\C=C/O
Reaction energy: 9 ± 2 kJ/mol

Reactant: N#C/C=C\CC=O
Product: N#C[C@H]1C[C@@H]1C=O
Reaction energy: 21 ± 2 kJ/mol

Reactant: N#C/C=C\CC=O
Product: N#CC1CCC1=O
Reaction energy: 3 ± 2 kJ/mol


Reactant: CC#C/C=C/C(C=O)C1CC1
Product: C1=CC1.CC#CC/C=C/C=O
Reaction energy: 213 ± 2 kJ/mol

Reactant: CC#C/C=C/C(C=O)C1CC1
Product: CC#C/C=C/C(C=O)=C\CC
Reaction energy: -63 ± 2 kJ/mol


Reactant: C#CCC(C=O)/C=C/c1ccco1
Product: O=C[C@H]1C=C=C[C@@H](c2ccco2)C1
Reaction energy: 43 ± 2 kJ/mol

Reactant: C#CCC(C=O)/C=C/c1ccco1
Product: C=C=C.O=C=C/C=C/c1ccco1
Reaction energy: 80 ± 2 kJ/mol

Reactant: C#CCC(C=O)/C=C/c1ccco1
Product: C1=COCC(/C=C/c2ccco2)C=1
Reaction energy: 104 ± 2 kJ/mol

Reactant: C#CCC(C=O)/C=C/c1ccco1
Product: O[C@H]1C=C=C[C@H]1/C=C/c1ccco1
Reaction energy: 182 ± 9 kJ/mol